Calculated reaction energies (electronic energies, gas phase; products apart)

**F[C@@]12OC[C@@H]1[C@@H]2Cl**

| product | reaction energy (kcal/mol) | kind |
|---|---|---|
| FC1(Cl)C=CCO1 | -40.6 ± 0.5 |  |
| FC1CO/C1=C\Cl | -12.2 ± 0.5 |  |


**C/C=N/[C@@](N)(NC)[C@H](C)O**

| product | reaction energy (kcal/mol) | kind |
|---|---|---|
| C/N=C(\N)C(C)O.CC=N | 8.2 ± 0.7 |  |
| CC/N=C(\N)NC.CC=O | 4.2 ± 0.7 | loss of acetaldehyde |
| C=CO.CC/N=C(\N)NC | 13.5 ± 0.7 |  |
| C=C/N=C(\N)C(C)O.CN | 13.6 ± 0.7 | loss of methylamine |


**CC[C@@]12CC(=O)[C@@H]1O2**

| product | reaction energy (kcal/mol) | kind |
|---|---|---|
| C=C(CC)OC=C=O | 3.8 ± 0.3 |  |
| CCC(=O)C1CC1=O | -9.8 ± 0.3 |  |
| CCC1=CC(=O)C1O | -14.8 ± 0.3 |  |
| C/C=C1/CC(=O)C1O | -10.3 ± 0.3 |  |
| C/C=C1\CC(O)=CO1 | -14.5 ± 0.3 |  |